Calculated reaction energies (electronic energies, gas phase; products apart; ±0.6 kcal/mol)

CC(C)P(=O)([OH:1])[OH:2] → CC(C)P(=O)([O-:1])[OH2+:2] ([1,3] hydrogen shift): broken O1–H3; formed O2–H3; ΔE = +32 kcal/mol

C[CH:1](C)[P:2](=O)(O)[OH:3] → C[CH2:1]C.O=[P:2](O)=[O:3] (fragmentation): broken C1–P2, O3–H4; formed C1–H4; ΔE = +43 kcal/mol

C[CH:1](C)P(O)(O)=[O:2] → C[C:1](C)=P(O)(O)[OH:2] ([1,3] hydrogen shift): broken C1–H3; formed O2–H3; ΔE = +48 kcal/mol

CC([CH3:1])[P:2](O)(O)=[O:3] → CC1[CH2:1][P:2]1(O)(O)[OH:3] (rearrangement): broken C1–H4; formed C1–P2, O3–H4; ΔE = +60 kcal/mol

C[CH:1](C)P(O)(=[O:2])[OH:3] → C[C:1]1(C)P(O)(=[O:3])[O:2]1.[H:4][H:5] (loss of hydrogen): broken C1–H4, O3–H5; formed C1–O2, H4–H5; ΔE = +61 kcal/mol

C[CH:2](P(O)(O)=[O:3])[CH3:1] → C[CH:2]=P(O)(O)[O:3][CH3:1] ([1,3] shift of a group): broken C1–C2; formed C1–O3; ΔE = +57 kcal/mol

---

CC(CC(N)=O)[NH:1][N+](=O)[O-:2] → CC(CC(N)=O)/[N:1]=[N+](\[O-])[OH:2] ([1,3] hydrogen shift): broken N1–H3; formed O2–H3; ΔE = +9 kcal/mol

C[CH:1]([CH2:2]C(N)=O)[NH:3][N+](=O)[O-:4] → C/[CH:1]=[CH:2]/C(N)=O.[O-][N+](=[NH:3])[OH:4] (fragmentation): broken C1–N3, C2–H5; formed O4–H5; ΔE = +30 kcal/mol

C[CH:1](CC(N)=O)[NH:2][N+:3](=O)[O-:4] → C[C:1](CC(N)=O)=[NH:2].O=[N:3][OH:4] (fragmentation): broken C1–H5, N2–N3; formed O4–H5; ΔE = -1 kcal/mol

---

CC(CC[NH2:3])[C:1](=O)[O:2]O → CC1CC[NH:3][C:1]1=O.O[OH:2] (fragmentation): broken C1–O2, N3–H4; formed C1–N3, O2–H4; ΔE = +5 kcal/mol

CC(CCN)[C:1](O[OH:3])=[O:2] → CC(CCN)[C:1]1([OH:2])O[O:3]1 (rearrangement): broken O3–H4; formed C1–O3, O2–H4; ΔE = +15 kcal/mol

CC(C(=O)OO)[CH2:1][CH2:2][NH2:3] → CC(C(=O)OO)[CH:1]=[CH2:2].[NH3:3] (loss of ammonia): broken C1–H4, C2–N3; formed N3–H4; ΔE = +16 kcal/mol

CC(C(=O)OO)[CH2:1][CH2:2][NH2:3] → CC(C(=O)OO)[CH3:1].[CH2:2]=[NH:3] (fragmentation): broken C1–C2, N3–H4; formed C1–H4; ΔE = +22 kcal/mol

---

COP(OC)([O:3][CH:2](C)[CH3:1])=[O:4] → COP(OC)(=[O:3])[OH:4].C[CH:2]=[CH2:1] (loss of propene): broken C1–H5, C2–O3; formed O4–H5; ΔE = +18 kcal/mol

CO[P:1](OC(C)C)(O[CH3:3])=[O:2] → CO[P:1]1(OC(C)C)([OH:2])O[CH2:3]1 (rearrangement): broken C3–H4; formed P1–C3, O2–H4; ΔE = +49 kcal/mol

CO[P:2](OC)(O[CH:1](C)C)=[O:3] → CO[P:2]1(OC)([OH:3])O[C:1]1(C)C (rearrangement): broken C1–H4; formed C1–P2, O3–H4; ΔE = +47 kcal/mol